Calculated reaction energies (gas phase, no zero-point energy; products apart, ions in contact; closed-shell steps only)

# NCSC(=O)CB(O)O

| product | reaction energy (eV) |
|---|---|
| C=N.OB(O)CC(O)=S | +1.38 ± 0.03 |
| NCSC1(O)CB(O)O1 | +1.44 ± 0.03 |
| NC/[S+]=C(\O)C=[B-](O)O | +0.63 ± 0.03 |
| NC=S.O=CCB(O)O | +0.87 ± 0.03 |

# C=CCCC(=O)SCO

| product | reaction energy (eV) |
|---|---|
| C=CCCC(O)=S.C=O | +1.06 ± 0.03 |
| C=CCCC(=O)S.C=O | +0.96 ± 0.03 |
| C=CCCC1(O)OCS1 | +0.78 ± 0.03 |
| OCSC1=CCCCO1 | +0.23 ± 0.03 |

# O=C(C[N+](=O)[O-])SC[SiH3]

| product | reaction energy (eV) |
|---|---|
| C=[S+]C(=O)CN([O-])O[SiH3] | +1.51 ± 0.09 |
| O=C(/C=[N+](/[O-])O)SC[SiH3] | +0.19 ± 0.03 |
| C=[N+]([O-])OC(=O)SC[SiH3] | +0.56 ± 0.03 |
| O=NCC(=O)S(=O)C[SiH3] | +0.83 ± 0.03 |
| O=NOCC(=O)SC[SiH3] | -0.07 ± 0.03 |
| C=C=O.O=[N+]=O.[SiH3]C[S-] | +3.09 ± 0.09 |

# C=C(C)CSC(=O)Cc1ccc(OC)cc1

| product | reaction energy (eV) |
|---|---|
| COc1ccc(/C=C2/OCC(C)CS2)cc1 | +0.46 ± 0.05 |

# CCSC(=O)CC#N

| product | reaction energy (eV) |
|---|---|
| C=C.N#CCC(O)=S | +1.33 ± 0.02 |
| CCS/C(O)=C\C#N | +0.59 ± 0.02 |
| CCS.N#CC=C=O | +1.43 ± 0.02 |
| CCS/C(O)=C/C#N | +0.48 ± 0.02 |
| C=C.N#CCC(=O)S | +1.23 ± 0.02 |
| CCSCC#N.[C-]#[O+] | +0.53 ± 0.02 |
| CCSC(=O)C1C=N1 | +1.69 ± 0.02 |
| CCSC(=O)C=C=N | +0.82 ± 0.02 |

# Nc1ccc(CC(=O)SCCCl)cc1

| product | reaction energy (eV) |
|---|---|
| C=CCl.Nc1ccc(CC(O)=S)cc1 | +1.30 ± 0.04 |
| N=C1C=CC(CC(=O)SCCCl)=CC1 | +1.19 ± 0.04 |

# N#CCC(=O)SCC1CO1

| product | reaction energy (eV) |
|---|---|
| N#CCC(=O)S/C=C\CO | -0.38 ± 0.03 |
| CC(=O)CSC(=O)CC#N | -1.23 ± 0.03 |
| N#C/C=C(/O)SCC1CO1 | +0.61 ± 0.03 |
| C=C1CO1.N#CCC(O)=S | +1.49 ± 0.03 |
| N=C=CC(=O)SCC1CO1 | +0.80 ± 0.03 |

# CC(=O)OCSC(=O)Cc1ccco1

| product | reaction energy (eV) |
|---|---|
| CC(=O)OCSC(=O)/C=C\C=C/C=O | +0.70 ± 0.04 |
| CC(=O)OCS/C(O)=C/c1ccco1 | +0.32 ± 0.04 |
| C=C=O.O=C(Cc1ccco1)SCO | +1.54 ± 0.04 |

# CSC(=O)CC(C)=O

| product | reaction energy (eV) |
|---|---|
| CSC(=O)/C=C(\C)O | +0.22 ± 0.02 |
| C=C(O)SC.C=C=O | +2.08 ± 0.02 |
| CSC(=O)/C=C(/C)O | -0.16 ± 0.02 |
| CS/C(O)=C/C(C)=O | +0.15 ± 0.02 |
| CC(=O)C=C=O.CS | +1.26 ± 0.02 |
| C=C1CC(O)(SC)O1 | +1.45 ± 0.02 |
| COC(=S)CC(C)=O | +0.61 ± 0.02 |
| C=C(O)CC(=O)SC | +0.40 ± 0.02 |
| C.CSC(=O)C=C=O | +0.90 ± 0.02 |
| C=C=O.CSC(C)=O | +1.13 ± 0.02 |
| C=S.CC(=O)CC=O | +1.76 ± 0.02 |

# CC(=O)CCSC(=O)CCO

| product | reaction energy (eV) |
|---|---|
| C=CC(C)=O.OCCC(O)=S | +1.31 ± 0.03 |
| C=CC(=O)SCCC(C)=O.O | +0.59 ± 0.03 |
| CC(=O)CCS/C(O)=C/CO | +0.88 ± 0.03 |
| C/C(O)=C/CSC(=O)CCO | +0.59 ± 0.03 |
| C=O.CC(=O)CCSC(C)=O | +0.87 ± 0.03 |

# O=C(COC(F)(F)F)SCB(O)O

| product | reaction energy (eV) |
|---|---|
| OB1CSC(O)(COC(F)(F)F)O1 | +0.13 ± 0.04 |
| OB(O)OC1(COC(F)(F)F)CS1 | -0.43 ± 0.04 |
| O=C(COC(F)(F)F)OB(O)CS | +0.22 ± 0.04 |
| OB(O)CS/C(O)=C\OC(F)(F)F | +0.88 ± 0.04 |
| O=C(CSCB(O)O)OC(F)(F)F | -0.24 ± 0.04 |
| O=C=COC(F)(F)F.OB(O)CS | +1.99 ± 0.04 |
| O=CCOC(F)(F)F.OB(O)C=S | +1.62 ± 0.04 |
| COC(F)(F)F.O=C1OB(O)CS1 | +0.06 ± 0.04 |

# CC(=O)CCC(=O)SCS

| product | reaction energy (eV) |
|---|---|
| C=S.CC(=O)CCC(O)=S | +1.24 ± 0.03 |
| CC(=O)CCC1(O)SCS1 | +0.55 ± 0.03 |
| C=S.CC(=O)CCC(=O)S | +1.16 ± 0.03 |
| CC1=CCC(O)(SCS)O1 | +0.72 ± 0.03 |
| C=C1CCC(O)(SCS)O1 | +0.70 ± 0.03 |
| C/C(O)=C/CC(=O)SCS | +0.39 ± 0.03 |
| CC(=O)C/C=C(\O)SCS | +0.67 ± 0.03 |